Calculated barriers for different R in [R]CC([SiH3])CO (loss of formaldehyde) (gas phase, no zero-point energy; products apart; closed-shell steps only; lowest routes found; ±2 kJ/mol)

R = propynyl: CC#CCC([SiH3])CO → C=O.CC#CCC[SiH3]

R,barrier / kJ/mol,reaction energy / kJ/mol
H,372,74
vinyl,377,76
propynyl,378,78
carboxy,382,80
cyano,387,79